[1,5] hydrogen shift, calculated (gas phase, electronic energies; closed-shell steps only; machine-learned potential, ±0.6 kcal/mol)

(barrier, reaction energy; kcal/mol)
C=C/C(CS)=[O+]\COC | C/C=C(/CS)O/C=[O+]/C | 31.8 | -10.0
C=C(C)C(Cl)=C(S)S | CC(C)=C(Cl)C(=S)S | 20.7 | -6.5
CC#CCNC(CC)OC | C=C=[C-]C[NH2+]C(CC)OC | 63.9 | +57.2
C/C=C1\C\C1=C\C(C)C | CCC1=C(C=C(C)C)C1 | 46.1 | -1.5
C=CC(=O)C#CC(C)Cl | C=CC(O)=C=C=C(C)Cl | 58.4 | +12.1
O=C(O)/C(F)=C(\O)Cl | O=C(Cl)C(F)=C(O)O | 6.0 | +3.0